[1,5] hydrogen shift, calculated (electronic energies, gas phase; closed-shell steps only)

(reaction energy; kJ/mol)
COC1CCCC(=O)/C1=C\O>>COC1CCCC(O)=C1C=O  -5 ± 2
C=CC(C#N)N/C=C\C=O>>C=CC(C#N)/N=C/C=C\O  9 ± 3
C=CC(CN)N/C=C\[N+](=O)[O-]>>C=CC(CN)/N=C/C=[N+](/[O-])O  47 ± 3
C=CC(S)N/C=C/C(F)F>>C=CC([S-])/[NH+]=C\CC(F)F  92 ± 3
NNC/C(Br)=N\C=S>>NN/C=C(Br)/N=C\S  8 ± 2
O=C/N=C1\CC1O>>O/C=N\C1=CC1O  19 ± 2
C=CC(S)N/C=C\c1cccs1>>C=CC(S)/N=C/C=C1\CC=CS1  66 ± 4
C[C@H](CCl)[C@@H]1CN=NC=CO1>>C[C@H](CCl)[C@@H]1C=NN=CCO1  -8 ± 3
C=C=C1SCCC1=C=S>>C#CC1=C(C=S)CCS1  -41 ± 3
C=NC(C)C/N=N\C(N)=N/O>>C=NC(C)/C=N/N=C(/N)NO  -62 ± 3
C=NNC1CC=CN=C1C#N>>C=NN[C@H]1C=CC=N[C@H]1C#N  8 ± 3
C=C(F)C(F)=C=CN>>C/C(F)=C(/F)C#CN  4 ± 2
C=NNC1CC=CN=C1C#N>>C=NN[C@H]1C=CC=N[C@@H]1C#N  7 ± 3
CC1=C(C=N)NO1>>C=C1ON/C1=C/N  18 ± 2
NSC(=S)C#CBr>>N=[S+]C([S-])=C=CBr  199 ± 9
C=C1CC=NN=C1Cl>>C=C1C=CN=NC1Cl  34 ± 2
CC=C=C=C(N)C(=O)CC>>CCC#CC(=N)C(=O)CC  -11 ± 3
C=N/C(C)=C(/C)CN>>C/N=C(C)\C(C)=C\N  -36 ± 2
C/N=C1/C(Cl)=C(N)NC2CN12>>CNC1=C(Cl)C(N)=NC2CN12  -41 ± 3
NC1=C/C(=C\Cl)C(=O)NC1>>Nc1c[nH]c(=O)c(CCl)c1  -39 ± 3
CC#C/C=C(\F)Cl>>C=C=C=CC(F)Cl  46 ± 2
C=C1N=NCC1=N>>CC1=NN=CC1=N  -24 ± 2
C=C(C#C/C=C/C)NC>>C=CC=C=CC(=C)NC  -3 ± 3
C/N=C1/NN=C(C)C1=O>>C=NC1=C([O-])C(C)N=[NH+]1  68 ± 3
C/N=C1/NN=C(C)C1=O>>C/N=C1/N=NC(C)=C1O  86 ± 3